Computed reactions and their energies (gas phase, electronic energies; products apart; machine-learned potential, ±3 kJ/mol)

reaction, reaction energy (kJ/mol)
CC[C@@H]1C[C@H](S)C=C1C >> CC[C@@H]1C[C@H]2C[C@]1(C)S2  23
CC[C@@H]1C[C@H](S)C=C1C >> CC[C@@H]1C[C@@H]2S[C@@H]2[C@H]1C  0
CC[C@@H]1C[C@H](S)C=C1C >> C=C1C=CCC1CC.S  83
CC[C@@H]1C[C@H](S)C=C1C >> CCC(C)/C(C)=C\C=S  52
CC[C@@H]1C[C@H](S)C=C1C >> CC/C(C)=C(C)/C=C/S  64
CC[C@@H]1C[C@H](S)C=C1C >> CC/C=C(C)/C=C(\C)S  67
CC[C@@H]1C[C@H](S)C=C1C >> CC#CC(S)CCCC  131